Easiest reactions found, calculated (gas phase, electronic energies; reactants and products apart; closed-shell steps only; ±0.02 eV)

CCOOC#N.O=NC1=CCS1

| product | barrier (eV) | reaction energy (eV) | kind |
|---|---|---|---|
| CCOOC1=NC2CSC2=NO1 | 0.87 | -2.30 | [4+2] cycloaddition |


NOC1(NO)CN1

| product | barrier (eV) | reaction energy (eV) | kind |
|---|---|---|---|
| NC/C(=N\O)ON | 2.36 | -0.98 |  |
| NO.ONC1=NC1 | 3.17 | 1.13 |  |